Isomers by computed energy, kcal/mol (gas phase, no zero-point energy; best shapes found; ±0.5 kcal/mol)

isomer,energy
C=CC1=CCSC1,0.0
C1=C2CSC2CC1,11.7
C=CC1(C=C)CS1,21.8
C=C[C-](C=C)[S+]=C,48.7

isomer,energy
C[C@@]1(F)OCP[C@H]1Br,0.0
C/C(F)=C(\CO)PBr,1.2
C[C@@]1(F)OC[C@H]1PBr,1.9